Calculated relative energies of isomers, kJ/mol (gas phase, no zero-point energy; best shapes found; machine-learned potential)

CS[C@H]1CC[C@@H](C=N)S1  0
C=CC(SC)S/C=C\N  82 ± 3
CS/C=C/CC(N)C=S  84 ± 3

CO[C@H]1C(=O)C(F)=C[Si@@H]1OC  0
COC1=C(O)C(F)=C[SiH]1OC  16 ± 3
COC1=[Si](OC)CC(F)=C1O  113 ± 4
COC1C(O)=C(F)C=[Si]1OC  138 ± 3

CC1=C(Cl)C(N)C(=N)C1  0
CC(C)=C(Cl)C(N)C#N  31 ± 3
CC1(C)[C@H](Cl)[C@@]1(N)C#N  53 ± 3

C=CCC1=CCC([SiH3])CS1  0
C=CC/C=C\CC([SiH3])C=S  87 ± 3
C=CCC/C=C/S/C=C/[SiH3]  88 ± 3
C=CCC(C=C)S/C=C/[SiH3]  89 ± 3

FC/N=C/CC/N=C/P  0
C=NC(P)C/C=N/CF  7 ± 3
C=CN(CF)NCC=P  110 ± 3
C=CN(CF)N1CC1P  159 ± 3
C=C[NH+](CF)N1C[C-]1P  432 ± 3

C=C1C(=N)C(C)=NN1C  0
C=CN(C)/N=C(/C)C#N  69 ± 3
C=C1N/C1=C(C)/N=N/C  247 ± 3
C=c1c([NH-])c(C)[nH][n+]1=C  260 ± 9

O=S(=O)(O)OC1CCCCC1  0
O=S(=O)([O-])[OH+]C1CCCCC1  59 ± 3
O=S(O)OC1CCCCCO1  85 ± 3
O=S1(O)(O)OC2CCCC1C2  200 ± 3

CC[C@]1(N)CC[C@H](C)S1  0
CCC(=N)SC(C)CC  41 ± 3
CCC(=N)CCC(C)S  61 ± 3
CC/C(N)=C\CC(C)S  65 ± 3
C=CCCC(N)(S)CC  95 ± 3

C[C@H]1C[C@@H]([SiH3])C(CF)=N1  0
CC(C)=N/C(=C/[SiH3])CF  60 ± 3
C=C(C)/N=C(/CF)C[SiH3]  65 ± 3

CN/C(C)=C/C(=O)CF  0
C/N=C(\C)CC(=O)CF  29 ± 3
C=C(/C=C(\O)CF)NC  56 ± 3
CN/C(C)=C/C(O)=C\F  83 ± 3
C/[NH+]=C(/C)C/C([O-])=C/F  184 ± 3